Loss of propene, calculated reaction energy (gas phase, electronic energies; products apart; closed-shell steps only)

reaction energy in kJ/mol
- C/C(OC(C)C)=C(\N)O → C/C(O)=C(\N)O.C=CC: +77 ± 3
- C=CCC(C)(C=C)N=C → C=C=C(C)N=C.C=CC: +134 ± 3
- C=CC([SiH3])CCC → C/C=C/[SiH3].C=CC: +85 ± 2
- CC(C)OC#CCCO → C=CC.O=C=CCCO: -37 ± 2
- C=C(CC)C(Cl)(CCC)ON → C=CC.CC/C(C)=C(\Cl)ON: +105 ± 3
- CCCC(C)(C#N)OC → C=CC.COC(C)=C=N: +228 ± 3
- C=CC[C@@H](O)[C@]1(P(C)O)CO1 → C=CC.CP(O)C1(C=O)CO1: +61 ± 3
- CC(C)OC#CCCO → C=CC.OC#CCCO: +86 ± 2
- CCCN(C=N)C(C)C → C=CC.CCC/N=C/N: +87 ± 3
- C=C(C)OCC(Cl)OC → C=CC.COC(Cl)C=O: +65 ± 3